Loss of formaldehyde: 6 computed examples (gas phase, no zero-point energy; products apart; closed-shell steps only; machine-learned potential, ±0.6 kcal/mol)

barrier, reaction energy in kcal/mol
- CCCC(=S)C#CCO → C#CC(=S)CCC.C=O: 85.6, 20.8
- CC(C=O)(/C=C/O)CF → C=O.CC(=C/F)/C=C/O: 76.7, 24.2
- CCC1CCN(C=O)CO1 → C=O.CCC1CC=NCO1: 92.7, 39.2
- CC=C=C=C(OC)OCO → C=O.CC=C=C=C(O)OC: 49.5, 14.5
- COCN(C#[NH+])[B-](F)(F)F → C=O.CN(C#[NH+])[B-](F)(F)F: 79.5, 20.5
- CC=C=C(CC)SCO → C/C=C/C(=S)CC.C=O: 32.3, 1.6